Computed reactions, easiest found (electronic energies, gas phase; relative to separate molecules; ±0.03 eV)

reaction, barrier, reaction energy (eV)
C=CN(C)C.N#CCCO>>CC(N=C=CCO)N(C)C  1.47  0.35
C=CN(C)C.N#CCCO>>CN(C)CCN=C=CCO  2.23  0.39
C=CN(C)C.N#CCCO>>CN(C)CCOCCC#N  2.71  -0.39
C=CN(C)C.N#CCCO>>CN(C)CCC(C#N)CO  3.68  -0.81